Calculated relative energies of isomers, eV (gas phase, electronic energies; best shapes found; ±0.02 eV)

isomer,energy
C=C(C)/C(C)=C\C(F)Cl,0.00
C=C=C[C@@H](C)C[C@H](F)Cl,0.64
C=C1C[C@]1(C)C[C@H](F)Cl,0.81

isomer,energy
SC1COCS1,0.00
S/C=C/OCS,0.69
S=CCOCS,0.76